Calculated reactions (gas phase, electronic energies; ±3 kJ/mol)

From C=CCCN(N)C(C)N=C=O
* CC1=NC(=O)C(C)CCN1N, barrier 200 kJ/mol
* C=CCCNN.C=CN=C=O, barrier 325 kJ/mol